[1,5] hydrogen shift, calculated (gas phase, no zero-point energy; closed-shell steps only; from a machine-learned potential)

barrier, reaction energy in kcal/mol
C=C(/N=C(\NC)OC)C(C)Br | C/N=C(/N=C(\C)C(C)Br)OC | 29 ± 1 | +2 ± 1
C=C1C=NCNN1 | CC1=CN=CNN1 | 56 ± 1 | -4 ± 1
C=CO/C=C(C)/N=N/C | C=COC/C(C)=N\N=C | 60 ± 2 | -3 ± 1
CC/C=C(C)/C(C)=C(/C)O | C=C(O)/C(C)=C(/C)CCC | 69 ± 1 | +4 ± 1
CC#C/C(CO)=C(/C)O | C=C(O)C(=C=CC)CO | 79 ± 1 | +6 ± 1
COC(=O)C1=C(F)CC1 | CO/C(O)=C1\CC=C1F | 83 ± 1 | +30 ± 1